Isomers by computed energy, kJ/mol (electronic energies, gas phase; best shapes found; machine-learned potential, ±2 kJ/mol)

| isomer | energy |
|---|---|
| NOC(=O)c1ccoc1N | 0 |
| C#CC(C(N)=O)C(=O)ON | 111 |
| C#CC(C(=N)O)C(=O)ON | 164 |

| isomer | energy |
|---|---|
| CC(SCO)C(=O)S | 0 |
| C[C@H]1SCO[C@]1(O)S | 7 |
| CC(SCO)C(O)=S | 10 |
| C/C(SCO)=C(\O)S | 63 |